Calculated reactions (gas phase, electronic energies; relative to the pair in contact; products in contact; ±0.6 kcal/mol)

C[C:3]#[O+].O=[C:1](CCO)[Cl:2]>>C[C:3](=O)[Cl:2].[O+]#[C:1]CCO
broken C1–Cl2; formed Cl2–C3
ΔE = -2.1 kcal/mol; Ea = 8.2 kcal/mol

C[C:2]#[O+:3].O=C(Cl)CC[OH:1]>>C[C:2]([O:1]CCC(=O)Cl)=[OH+:3]
broken O1–H4; formed O1–C2, H4–O3
ΔE = -23.1 kcal/mol; Ea = 28.7 kcal/mol

C[C:3]#[O+:4].OC[CH2:1]C(Cl)=[O:2]>>C[C:3]([O:2]/C(Cl)=[CH:1]/CO)=[OH+:4]
broken C1–H5; formed O2–C3, H5–O4
ΔE = 10.2 kcal/mol; Ea = 29.5 kcal/mol

C[C:3]#[O+:4].O=C(Cl)C[CH2:1][OH:2]>>C/[C:3]([OH:2])=[O+:4]/[CH2:1]CC(=O)Cl
broken C1–O2; formed C1–O4, O2–C3
ΔE = -23.1 kcal/mol; Ea = 30.7 kcal/mol

* * *

CC(=O)[O-:3].CS(=O)(=O)C[C:1](=O)[Cl:2]>>CC(=O)[O:3][C:1](=O)CS(C)(=O)=O.[Cl-:2]
broken C1–Cl2; formed C1–O3
ΔE = -17.6 kcal/mol; Ea = 3.9 kcal/mol